[1,5] hydrogen shift, calculated (gas phase, electronic energies; closed-shell steps only)

reaction energy in kJ/mol
O/C=C(/Br)C(Cl)=C=C=S → O=C/C(Br)=C(/Cl)C=C=S: -56 ± 3
CC(C)C(O)=C=C=C=S → CC(C)C(=O)C#CC=S: -50 ± 3
NC1=C(N)N=NCC1 → NC1=NN=CCC1N: -31 ± 2
C/C(S)=C(\Cl)C=S → CC(=S)/C(Cl)=C\S: 2 ± 2
C=C1CC=C(CF)N=N1 → C=C1C=CC(CF)=NN1: -78 ± 3
C=C(C#CO)C=O → CC(=C=C=O)C=O: -73 ± 1